Computed reactions, easiest found (gas phase, no zero-point energy; relative to the pair in contact; products in contact)

CS.[S-]CCl
  CSCS.[Cl-]   ΔE = -77 ± 2 kJ/mol   activation energy 95 ± 1 kJ/mol
  CSS[CH-]Cl.[H][H]   ΔE = 160 ± 1 kJ/mol   activation energy 248 ± 2 kJ/mol
  CSCCl.[SH-]   ΔE = 13 ± 2 kJ/mol   activation energy 289 ± 8 kJ/mol

---

Cl[CH-]Br.O
  OCCl.[Br-]   ΔE = -241 ± 1 kJ/mol   activation energy 60 ± 1 kJ/mol
  [Cl-].[OH2+][CH-]Br   ΔE = 49 ± 1 kJ/mol   activation energy 124 ± 8 kJ/mol  (substitution at carbon)

---

C=[N+]([O-])[O-].O=C(Cl)Cc1ccncc1
  C=[N+]([O-])O.[O-]/C(Cl)=C/c1ccncc1   ΔE = -2 ± 4 kJ/mol   activation energy 40 ± 4 kJ/mol  (hydrogen transfer between molecules)
  C[N+](=O)[O-].O=C(Cl)CC1=C=C[N-]C=C1   ΔE = 127 ± 4 kJ/mol   activation energy 136 ± 4 kJ/mol  (hydrogen transfer between molecules)

---

C=[N+]([O-])[O-].CC(=O)OC=N
  C=[N+]([O-])OC(C)=O.N=C[O-]   ΔE = 9 ± 3 kJ/mol   activation energy 44 ± 3 kJ/mol  (substitution at carbon)
  CC(=O)[O-].N=CC[N+](=O)[O-]   ΔE = -72 ± 3 kJ/mol   activation energy 58 ± 3 kJ/mol  (substitution at carbon)
  C#N.C=[N+]([O-])O.CC(=O)[O-]   ΔE = -45 ± 3 kJ/mol   activation energy 63 ± 3 kJ/mol  (loss of hydrogen cyanide)
  CC(=O)O/C=[NH+]\CN([O-])[O-]   ΔE = 154 ± 9 kJ/mol   activation energy 161 ± 3 kJ/mol  (addition)